Calculated barriers (gas phase, no zero-point energy; relative to separate molecules; closed-shell steps only; machine-learned potential)

C[C@@]1(F)C[C:4](N)=C[C@H:3]1[O:2][CH3:1]>>C[C@@]1(F)C[C@H:4](N)C=[CH:3]1.[CH2:1]=[O:2]
broken C1–H5, O2–C3; formed C4–H5
barrier 52 ± 1 kcal/mol

CO[C@@H]1C=[C:1]([NH2:2])[CH2:3][C@@]1(C)F>>COC(C=[C:1]=[NH:2])C(C)(F)[CH3:3]
broken C1–C3, N2–H4; formed C3–H4
barrier 101 ± 1 kcal/mol


C=C(CCN)[CH:1]([Br:2])[CH2:3]NC>>C=C(CCN)/[CH:1]=[CH:3]/NC.[BrH:2]
broken C1–Br2, C3–H4; formed Br2–H4
barrier 52 ± 1 kcal/mol

C=C(C(Br)CNC)[CH2:1][CH2:2][NH2:3]>>C=C(C(Br)CNC)[CH:1]=[CH2:2].[NH3:3]
broken C1–H4, C2–N3; formed N3–H4
barrier 64 ± 1 kcal/mol

CNCC(Br)[C:2](=[CH2:1])[CH2:3]CN>>CNCC(Br)[C:2]#[CH:1].NC[CH3:3]
broken C1–H4, C2–C3; formed C3–H4
barrier 116 ± 1 kcal/mol


C[C:1](=N)[Cl:2].N[OH:3]>>C[C:1](=N)[O:3]N.[ClH:2]
broken C1–Cl2, O3–H4; formed C1–O3, Cl2–H4
barrier 28 ± 1 kcal/mol

C[C:1](Cl)=[NH:2].N[OH:3]>>C[C:1](Cl)([NH2:2])[O:3]N
broken O3–H4; formed C1–O3, N2–H4
barrier 41 ± 1 kcal/mol


CC(=O)NC[CH:1]=[NH:2].[N+](=[NH:3])=[N-:4]>>CC(=O)NC[CH:1]([NH2:2])[N:4]=[N+]=[N-:3]
broken N3–H5; formed C1–N4, N2–H5
barrier 14 ± 1 kcal/mol

CC(=O)NC[CH:1]=[NH:2].[N+](=[NH:3])=[N-:4]>>CC(=O)NC[CH:1]1[NH:2][NH:3]N=[N:4]1
formed C1–N4, N2–N3
barrier 30 ± 1 kcal/mol

C[C:1](NCC=N)=[O:2].[N+](=[NH:3])=[N-:4]>>C[C:1]1(NCC=N)[O:2][N:4]=N[NH:3]1
formed C1–N3, O2–N4
barrier 39 ± 1 kcal/mol

CC(=O)[NH:1]CC=N.[N-]=[N+:3]=[NH:2]>>CC(=O)[NH+:1](CC=N)[NH-:2].N#[N:3]
broken N2–N3; formed N1–N2
barrier 41 ± 1 kcal/mol


C[CH:1]1/C(=N\C(C#N)=[O:3])[CH2:2]1>>C[CH:1]1C(=[CH2:2])N=C(C#N)[O:3]1
broken C1–C2; formed C1–O3
barrier 19 ± 1 kcal/mol

N#CC(/N=C1\[CH:2]([CH3:1])[CH2:3]1)=[O:4]>>N#C/C(=N/C([CH:2]=[CH2:1])=[CH2:3])[OH:4]
broken C1–H5, C2–C3; formed O4–H5
barrier 23 ± 1 kcal/mol

C[CH:1]1C/C1=N/C(C#N)=[O:2]>>C[C:1]1=C(/N=C(/C#N)[OH:2])C1
broken C1–H3; formed O2–H3
barrier 39 ± 1 kcal/mol

CC1/C(=[N:2]\C(=O)C#N)[CH2:1]1>>CC1C([NH:2]C(=O)C#N)=[CH:1]1
broken C1–H3; formed N2–H3
barrier 71 ± 1 kcal/mol

N#CC(/N=C1/C[CH:2]1[CH3:1])=[O:3]>>N#C/C(=N/C1=[CH:2]C1)[O:3][CH3:1]
broken C1–C2; formed C1–O3
barrier 87 ± 1 kcal/mol


O=C(F)[CH:2](/C=C/[CH3:1])[Cl:3]>>O=C(F)/[CH:2]=C/C=[CH2:1].[ClH:3]
broken C1–H4, C2–Cl3; formed Cl3–H4
barrier 56 ± 1 kcal/mol

C/C=C/[CH:1](Cl)[C:2](=O)[F:3]>>C/C=C/[C:1](Cl)=[C:2]=O.[FH:3]
broken C1–H4, C2–F3; formed F3–H4
barrier 64 ± 1 kcal/mol

F[C:3](C(Cl)/[CH:2]=C/[CH3:1])=[O:4]>>F[C@:3]1([OH:4])[C@H](Cl)[C@H:2]1C=[CH2:1]
broken C1–H5; formed C2–C3, O4–H5
barrier 66 ± 1 kcal/mol

C/[CH:1]=C/[CH:2](Cl)[C:3](F)=[O:4]>>C[C@H:1]1C=[C:2](Cl)[C@@H:3](F)[O:4]1
broken C2–H5; formed C1–O4, C3–H5
barrier 70 ± 1 kcal/mol

C/[CH:1]=C/[CH:2](Cl)[C:3](=O)F>>C[CH:1](/C=[CH:2]/Cl)[C:3](=O)F
broken C2–C3; formed C1–C3
barrier 77 ± 1 kcal/mol

C/C=C/[CH:1](Cl)C(F)=[O:2]>>C/C=C/[C:1](Cl)=C(/F)[OH:2]
broken C1–H3; formed O2–H3
barrier 78 ± 1 kcal/mol


COC[CH2:1]C=[NH:2].C[P:4](C)(C)=[CH2:3]>>COC/[CH:1]=C/[NH:2][P:4](C)(C)(C)[CH3:3]
broken C1–H5; formed N2–P4, H5–C3
barrier 16 ± 1 kcal/mol

COCC[CH:1]=[NH:2].C[P:4](C)(C)=[CH2:3]>>COCC[CH:1]1[NH:2][CH2:3][P:4]1(C)(C)C
formed C1–P4, N2–C3
barrier 55 ± 1 kcal/mol


N[C@@H](CF)[C@H:1]1[CH2:2][O:3]1>>NC(CF)[CH2:1][CH:2]=[O:3]
broken C1–O3, C2–H4; formed C1–H4
barrier 60 ± 2 kcal/mol

F[CH2:3][C@@H:2]([C@H]1CO1)[NH2:1]>>C1OC1[CH:2]=[NH:1].F[CH3:3]
broken N1–H4, C2–C3; formed C3–H4
barrier 109 ± 1 kcal/mol


C(=[CH2:3])[OH:4].OCC[CH:1]=[NH:2]>>OCC[CH:1]([NH2:2])[CH2:3]C=[O:4]
broken O4–H5; formed C1–C3, N2–H5
barrier 17 ± 1 kcal/mol

N=CCC[OH:1].O[CH:3]=[CH2:2]>>N=CCC[O:1][CH:3](O)[CH3:2]
broken O1–H4; formed O1–C3, H4–C2
barrier 45 ± 1 kcal/mol


c1ccc(C([CH3:1])=[NH:2])cc1>>c1ccc(C(=[CH2:1])[NH2:2])cc1
broken C1–H3; formed N2–H3
barrier 66 ± 1 kcal/mol

c1ccc([C:1]([CH3:2])=[NH:3])cc1>>[CH4:2].c1ccc([C:1]#[N:3])cc1
broken C1–C2, N3–H4; formed C2–H4
barrier 101 ± 1 kcal/mol

C[C:1](=[NH:2])[c:3]1ccccc1>>C[C:1]#[N:2].c1cc[cH:3]cc1
broken C1–C3, N2–H4; formed C3–H4
barrier 102 ± 1 kcal/mol


[SiH3]C[CH:1]=[NH:2].c1cc[cH:4]c([NH2:3])c1>>[SiH3]C[C@H:1]([NH2:2])[C@H:4]1C=CC=CC1=[NH:3]
broken N3–H5; formed C1–C4, N2–H5
barrier 29 ± 1 kcal/mol

[SiH3]C[CH:1]=[NH:2].c1cc[cH:4]c([NH2:3])c1>>[SiH3]C[C@@H:1]([NH2:2])[C@H:4]1C=CC=CC1=[NH:3]
broken N3–H5; formed C1–C4, N2–H5
barrier 36 ± 1 kcal/mol

Nc1c[cH:4]cc[cH:3]1.[SiH3]C[CH:1]=[NH:2]>>NC1=C[C@@H:4]2C=C[C@H:3]1[C@@H:1](C[SiH3])[NH:2]2
formed C1–C3, N2–C4
barrier 40 ± 1 kcal/mol

N=CC[SiH3:1].Nc1c[cH:2]cc[cH:3]1>>N=CC[SiH2:1][CH:2]1C=C[CH2:3]C(N)=C1
broken Si1–H4; formed Si1–C2, H4–C3
barrier 46 ± 1 kcal/mol

N=CC[SiH3:1].N[c:2]1cc[cH:3]cc1>>N=CC[SiH2:1][C:2]1(N)C=C[CH2:3]C=C1
broken Si1–H4; formed Si1–C2, H4–C3
barrier 51 ± 1 kcal/mol

N=C[CH2:1][SiH3].Nc1c[cH:2]cc[cH:3]1>>N=C[C@@H:1]([SiH3])[C@H:3]1C=C[CH2:2]C=C1N
broken C1–H4; formed C1–C3, H4–C2
barrier 74 ± 1 kcal/mol


CO/[CH:1]=[C:2](\N)C[OH:3]>>CO[CH2:1][C:2]1(N)C[O:3]1
broken O3–H4; formed C1–H4, C2–O3
barrier 51 ± 1 kcal/mol

CO/[CH:1]=C(/CO)[NH2:2]>>CO[CH2:1]C(CO)=[NH:2]
broken N2–H3; formed C1–H3
barrier 86 ± 1 kcal/mol

CO/C=[C:1](\N)[CH2:2][OH:3]>>CO/C=[CH:1]\N.[CH2:2]=[O:3]
broken C1–C2, O3–H4; formed C1–H4
barrier 105 ± 1 kcal/mol